Computed reactant, transition state and product (gas phase, no zero-point energy; from a machine-learned potential, ±0.6 kcal/mol)

C[C@@H](O)[C@](C)(Cl)C(=O)F → C[C@H]1OC(=O)[C@@]1(C)Cl.F (loss of hydrogen fluoride)

Reactant (Å):
C 1.181 -1.588 -0.478
C 0.020 -0.884 0.194
O 0.228 -0.747 1.593
C -0.384 0.514 -0.332
C -1.792 0.855 0.120
Cl -0.327 0.567 -2.128
C 0.567 1.597 0.143
O 0.290 2.636 0.625
F 1.860 1.254 -0.045
H 0.986 -1.749 -1.535
H 2.106 -1.025 -0.383
H 1.306 -2.558 0.001
H -0.872 -1.501 0.082
H 1.171 -0.644 1.745
H -2.488 0.152 -0.332
H -1.845 0.772 1.203
H -2.058 1.866 -0.173

Transition state (Å), 44.9 kcal/mol above it:
C 0.888 -1.771 -0.428
C 0.012 -0.810 0.328
O 0.672 -0.215 1.483
C -0.367 0.528 -0.343
C -1.846 0.861 -0.243
Cl 0.195 0.799 -1.991
C 0.383 1.346 0.697
O 0.342 2.354 1.253
F 2.215 0.883 0.289
H 0.344 -2.167 -1.285
H 1.790 -1.279 -0.781
H 1.156 -2.600 0.225
H -0.887 -1.302 0.696
H 1.667 0.083 1.067
H -2.402 0.183 -0.886
H -2.186 0.739 0.785
H -2.028 1.885 -0.562

Product (Å), at 3.5 kcal/mol:
C 1.008 -1.357 -0.816
C 0.053 -0.609 0.062
O 0.768 0.231 1.049
C -0.659 0.659 -0.460
C -2.137 0.762 -0.167
Cl -0.318 1.109 -2.134
C 0.229 1.392 0.547
O 0.441 2.503 0.887
F 2.794 -1.123 2.196
H 0.452 -1.929 -1.558
H 1.679 -0.677 -1.332
H 1.594 -2.045 -0.209
H -0.624 -1.270 0.600
H 2.170 -0.494 1.921
H -2.691 0.083 -0.812
H -2.329 0.502 0.874
H -2.480 1.779 -0.344

Bond lengths, start to saddle to product (Å; atoms in order): O3–H14 0.96, 1.12, 1.80; C7–F9 1.35, 1.93, 3.95; O3–C7 2.78, 1.77, 1.38; F9–H14 2.70, 1.24, 0.93